Lowest calculated barriers found (gas phase, no zero-point energy; relative to the pair in contact; ±0.6 kcal/mol)

{"reactant": "C[S-].FC(F)C1=CC1", "reactions_kcal_mol": [{"product": "CSC1C[C-]1C(F)F", "reaction_energy": -12.0, "barrier": 6.0, "type": "addition"}]}

---

{"reactant": "C=[NH2+].Clc1ccc(C2=CC2)cc1", "reactions_kcal_mol": [{"product": "NCC1C[C+]1c1ccc(Cl)cc1", "reaction_energy": -20.0, "barrier": 1.1, "type": "addition"}]}

---

{"reactant": "C=[NH2+].CC(=O)C1=CC1", "reactions_kcal_mol": [{"product": "CC1=C2CC2[NH2+]CO1", "reaction_energy": -13.9, "barrier": 19.3, "type": "[4+2] cycloaddition"}]}